Calculated reactions and barriers (electronic energies, gas phase; products apart; closed-shell steps only; machine-learned potential)

reactant: C=NCO[C:1](OC)([CH2:2]C)[O:3]N
product: C=NCO/[C:1](OC)=[CH:2]/C.N[OH:3]
bonds: broken C1-O3, C2-H4; formed O3-H4
barrier: 59.4 ± 0.8 kcal/mol
reaction energy: 24.6 ± 0.8 kcal/mol

reactant: CC[CH2:1][C:2]1([Br:3])CCCOC1
product: CC/[CH:1]=[C:2]1\CCCOC1.[BrH:3]
bonds: broken C1-H4, C2-Br3; formed Br3-H4
barrier: 48.3 ± 0.7 kcal/mol
reaction energy: 22.7 ± 0.8 kcal/mol

reactant: CCC[C:1]1([Br:2])COCC[CH2:3]1
product: CCC[C:1]1=[CH:3]CCOC1.[BrH:2]
bonds: broken C1-Br2, C3-H4; formed Br2-H4
barrier: 48.7 ± 0.7 kcal/mol
reaction energy: 21.7 ± 0.8 kcal/mol

reactant: CCC[C:1]1([Br:2])CCCO[CH2:3]1
product: CCC[C:1]1=[CH:3]OCCC1.[BrH:2]
bonds: broken C1-Br2, C3-H4; formed Br2-H4
barrier: 53.2 ± 0.7 kcal/mol
reaction energy: 17.8 ± 0.8 kcal/mol

reactant: CCCC1(Br)C[CH2:1][CH2:2][O:3]C1
product: CCCC(Br)(C[CH:1]=[CH2:2])C[OH:3]
bonds: broken C1-H4, C2-O3; formed O3-H4
barrier: 85.7 ± 0.7 kcal/mol
reaction energy: 11.1 ± 0.7 kcal/mol

reactant: CCCC1(Br)CC[CH2:1][O:2][CH2:3]1
product: CCCC(Br)(CC[CH3:1])[CH:3]=[O:2]
bonds: broken C1-O2, C3-H4; formed C1-H4
barrier: 90.7 ± 2.1 kcal/mol
reaction energy: 2.2 ± 0.7 kcal/mol

reactant: CC1=C2N=C=[CH:1][C:2]2(C)[NH:3][N:4]1C
product: CC(/C(=N/C#[CH:1])[C:2](C)=[NH:3])=[N:4]\C
bonds: broken C1-C2, N3-N4
barrier: 19.6 ± 2.1 kcal/mol
reaction energy: -50.0 ± 2.1 kcal/mol

reactant: CN1NC2(C)C=C=[N:2]C2=C1[CH3:1]
product: CN1NC2(C)C=[C-][NH+:2]=C2C1=[CH2:1]
bonds: broken C1-H3; formed N2-H3
barrier: 43.2 ± 2.2 kcal/mol
reaction energy: -6.5 ± 2.1 kcal/mol

reactant: CN1NC2(C)[C:2](=C1[CH3:1])N=[C:3]=[CH:4]2
product: CN1N[C@@]2(C)[C@@:2]3(N=[CH:3][C@H:4]23)C1=[CH2:1]
bonds: broken C1-H5; formed C2-C4, C3-H5
barrier: 61.6 ± 2.2 kcal/mol
reaction energy: -21.6 ± 2.2 kcal/mol

reactant: CO[C:3](C(=S)CC(=[CH2:1])[CH3:2])=[O:4]
product: CO[C:3]1([OH:4])C(=S)CC(=[CH2:2])[CH2:1]1
bonds: broken C2-H5; formed C1-C3, O4-H5
barrier: 56.2 ± 0.7 kcal/mol
reaction energy: 5.5 ± 0.7 kcal/mol

reactant: COC(=O)[C:3](CC(=[CH2:1])[CH3:2])=[S:4]
product: COC(=O)[CH:3]1CC(=[CH2:2])[CH2:1][S:4]1
bonds: broken C2-H5; formed C1-S4, C3-H5
barrier: 57.5 ± 2.1 kcal/mol
reaction energy: -15.7 ± 0.7 kcal/mol

reactant: C=C(C)[CH2:1]C(C(=O)OC)=[S:2]
product: C=C(C)/[CH:1]=C(\C(=O)OC)[SH:2]
bonds: broken C1-H3; formed S2-H3
barrier: 57.6 ± 0.7 kcal/mol
reaction energy: -0.2 ± 0.7 kcal/mol

reactant: C=C(C)[CH2:1]C(C(=O)OC)=[S:2]
product: C=C(C)/[CH:1]=C(/C(=O)OC)[SH:2]
bonds: broken C1-H3; formed S2-H3
barrier: 63.7 ± 0.7 kcal/mol
reaction energy: -5.6 ± 0.7 kcal/mol

reactant: COC(C(C[C:2](C)=[CH2:1])=[S:3])=[O:4]
product: COC1=C2C[C:2](C)([CH2:1][S:3]2)[O:4]1
bonds: formed C1-S3, C2-O4
barrier: 65.6 ± 0.7 kcal/mol
reaction energy: 36.0 ± 0.8 kcal/mol